Computed barriers and reaction energies (gas phase, electronic energies; reactants and products apart; closed-shell steps only)

C/C=C1/C(C)=C[C@@H:1]([OH:2])[O:3][C@@H]1C>>C/C=C(/C(C)=C\[CH:1]=[O:2])C(C)[OH:3]
broken C1–O3, O2–H4; formed O3–H4
activation energy 2.19 ± 0.02 eV, ΔE = 0.39 ± 0.02 eV

CC1=C[C@@H](O)O[C@H]([CH3:3])/[C:2]1=[CH:1]\C>>CC1=C[C@@H](O)O[C@H]2[C@:2]1([CH2:1]C)[CH2:3]2
broken C3–H4; formed C1–H4, C2–C3
activation energy 3.37 ± 0.09 eV, ΔE = 0.59 ± 0.02 eV

---

C=C1SC(=[O:4])[NH:3]1.CC1([CH:1]=[S:2])CO1>>C=C1SC([O:4][C@H:1]([C@]2(C)CO2)[SH:2])=[N:3]1
broken N3–H5; formed C1–O4, S2–H5
activation energy 0.97 ± 0.04 eV, ΔE = 0.20 ± 0.04 eV

CC1([CH:1]=[S:2])CO1.O=C1SC(=[CH2:3])[NH:4]1>>CC1([CH2:1][S:2][CH2:3]C2=[N:4]C(=O)S2)CO1
broken N4–H5; formed C1–H5, S2–C3
activation energy 1.11 ± 0.04 eV, ΔE = -0.75 ± 0.04 eV

C=C1SC(=[O:2])[NH:1]1.CC1(C=S)CO1>>C=C1SC([OH:2])=[N:1]1.CC1(C=S)CO1
broken N1–H3; formed O2–H3
activation energy 1.63 ± 0.04 eV, ΔE = 0.82 ± 0.04 eV

C=C1SC(=O)[NH:3]1.CC1([CH:1]=[S:2])CO1>>C=C1SC(=O)[N:3]1[S:2][CH2:1]C1(C)CO1
broken N3–H4; formed C1–H4, S2–N3
activation energy 2.52 ± 0.04 eV, ΔE = -0.67 ± 0.04 eV

---

C1=C2O[P:3]([O:2][CH2:1]2)[S:4]1>>C(C(O[P:3]=[O:2])=[CH2:1])=[S:4]
broken C1–O2, P3–S4
activation energy 0.32 ± 0.02 eV, ΔE = -1.22 ± 0.02 eV

C1=[C:1]2CO[P:2](O2)[S:3]1>>C([C:1]12CO[P:2]1O2)=[S:3]
broken P2–S3; formed C1–P2
activation energy 1.06 ± 0.02 eV, ΔE = 0.26 ± 0.02 eV

C1O[P:2]2S[CH:1]=C1[O:3]2>>C1O[P:2]2S[CH:1]2C1=[O:3]
broken P2–O3; formed C1–P2
activation energy 2.08 ± 0.02 eV, ΔE = -1.42 ± 0.02 eV

---

FC1SC=[CH:1]1.O=C1ON(F)[C:2]2=C1C2>>[O-]C1=C2C[C@@:2]2([C@@H:1]2C=[S+][C@H]2F)N(F)O1
formed C1–C2
activation energy 0.06 ± 0.04 eV, ΔE = -0.80 ± 0.10 eV

---

C[B:3]1CC[CH2:4]1.NC(S)[S:2][BH2:1]>>C[B:3]1CC[CH2:4][BH2-:1][S+:2]1C(N)S
broken B3–C4; formed B1–C4, S2–B3
activation energy -0.05 ± 0.03 eV, ΔE = -1.39 ± 0.03 eV

BS[CH:1](N)S.C[B:2]1CC[CH2:3]1>>BS[C:1](N)(S)[B:2](C)CC[CH3:3]
broken C1–H4, B2–C3; formed C1–B2, H4–C3
activation energy 1.45 ± 0.03 eV, ΔE = -1.43 ± 0.03 eV

---

CC(N=S)[CH:3]=[CH2:2].NCOC[OH:1]>>CC(N=S)[CH2:3][CH2:2][O:1]COCN
broken O1–H4; formed O1–C2, H4–C3
activation energy 2.59 ± 0.09 eV, ΔE = -0.57 ± 0.09 eV

---

BO/C(C#[C:1]C)=C(\C)[OH:2]>>BOC(=C=[CH:1]C)C(C)=[O:2]
broken O2–H3; formed C1–H3
activation energy 1.70 ± 0.03 eV, ΔE = -0.25 ± 0.03 eV

C[C:2]#C/C(O[BH2:1])=[C:3](/C)O>>C[C:2]1=C=C([CH:3](C)O)O[BH:1]1
broken B1–H4; formed B1–C2, C3–H4
activation energy 3.77 ± 0.03 eV, ΔE = 1.21 ± 0.09 eV

---

C=[C:1](/C=[N:2]/C(N)NC)[CH2:3][SH:4]>>C=[C:1]=C[NH:2]C(N)NC.[CH2:3]=[S:4]
broken C1–C3, S4–H5; formed N2–H5
activation energy 2.24 ± 0.03 eV, ΔE = 2.11 ± 0.03 eV

C=C(/C=[N:1]/[CH:2](N)[NH:3]C)CS>>C/[N:3]=[CH:2]/N.C=C(C=[NH:1])CS
broken N1–C2, N3–H4; formed N1–H4
activation energy 2.43 ± 0.03 eV, ΔE = 0.40 ± 0.03 eV

C=C(/C=N/[CH:1]([NH2:2])[NH:3]C)CS>>C=C(/C=N/[CH:1]=[NH:2])CS.C[NH2:3]
broken C1–N3, N2–H4; formed N3–H4
activation energy 2.44 ± 0.03 eV, ΔE = 0.65 ± 0.03 eV

CNC(N)/N=C/[C:2](C[SH:3])=[CH2:1]>>CN[C@@H](N)/N=C/[C@:2]1([CH3:1])C[S:3]1
broken S3–H4; formed C1–H4, C2–S3
activation energy 2.46 ± 0.09 eV, ΔE = -0.08 ± 0.03 eV

C=[C:1](/C=N/C(N)NC)[CH2:2][SH:3]>>C=[CH:1]/C=N/C(N)NC.[CH2:2]=[S:3]
broken C1–C2, S3–H4; formed C1–H4
activation energy 2.82 ± 0.09 eV, ΔE = 1.31 ± 0.03 eV